Calculated relative energies of isomers, kcal/mol (gas phase, no zero-point energy; best shapes found; machine-learned potential)

| isomer | energy |
|---|---|
| NC=C=CNC=O | 0 |
| N=CC=C=C(N)O | 15 ± 1 |
| NC#CC(N)C=O | 19 ± 1 |
| NC#C[C@H]1N[C@H]1O | 36 ± 1 |

| isomer | energy |
|---|---|
| CC1CN=CC(Cl)=C1Cl | 0 |
| N=C[C@H]1CC=C(Cl)[C@@H]1Cl | 1 ± 1 |
| ClC1=C(Cl)[C@H]2C[C@@H]1CN2 | 5 ± 1 |
| Cl/C=C(\Cl)C1C=CNC1 | 11 ± 1 |
| ClC1=C(Cl)[C@@H]2[CH-][C@H]1[NH2+]C2 | 73 ± 1 |

| isomer | energy |
|---|---|
| CC1CSCC1=N | 0 |
| CSCC(C)C#N | 2 ± 1 |
| CSCC(C)=C=N | 28 ± 1 |
| CSCC1CC1=N | 40 ± 1 |

| isomer | energy |
|---|---|
| C[SiH2][C@H]1N=C(C)CC[C@@H]1Cl | 0 |
| C=C1CC[C@H](Cl)[Si@H](C)CN1 | 6 ± 1 |
| C=C1CC[C@H](Cl)[C@@H]([SiH2]C)N1 | 7 ± 1 |
| C[SiH2]/C=C(\Cl)CCC(C)=N | 13 ± 1 |
| C=C1CC[C-](Cl)C([SiH2]C)[NH2+]1 | 77 ± 1 |
| [CH-]=C1CC[C@H](Cl)[C@@H]([SiH2]C)[NH2+]1 | 80 ± 1 |

| isomer | energy |
|---|---|
| CC1=NCCS1 | 0 |
| CC1=NCSC1 | 4 ± 1 |
| C=NC1(C)CS1 | 25 ± 1 |
| C/N=C(/C)C=S | 28 ± 1 |
| C=NC(=C)CS | 30 ± 1 |

| isomer | energy |
|---|---|
| O=C[C@]12CN=C[C@H]1C2 | 0 |
| C1=NCC2=COCC12 | 6 ± 1 |
| C1=N[C@H]2[C@H]3OC[C@@H]1[C@@H]23 | 12 ± 1 |
| [C]1NCC2=COCC12 | 38 ± 1 |
| C1=C2C[N-]C=C2C[OH+]1 | 71 ± 1 |

| isomer | energy |
|---|---|
| OB1CCO1 | 0 |
| CCOB=O | 3 ± 1 |
| O=CCBO | 26 ± 1 |
| O[B-]1=CC[OH+]1 | 64 ± 1 |

| isomer | energy |
|---|---|
| CC/C(C)=C(\C)C(=O)OC | 0 |
| CO[C@]1(C)CCC(=O)[C@@H]1C | 1 ± 1 |
| CO[C@]1(C)CCC(=O)[C@H]1C | 2 ± 1 |
| CCC(C)(OC)C(C)=C=O | 23 ± 1 |

| isomer | energy |
|---|---|
| CCNCNC(=O)[SiH3] | 0 |
| CCNC/N=C(/O)[SiH3] | 11 ± 1 |
| CCNC/N=C(\O)[SiH3] | 11 ± 1 |
| CCNCOC(=N)[SiH3] | 13 ± 1 |
| CC[NH2+]C/N=C(\[O-])[SiH3] | 31 ± 1 |
| CCNCNC(O)=[SiH2] | 36 ± 1 |

| isomer | energy |
|---|---|
| C=CNB1CCC1 | 0 |
| C/C=N/B1CCC1 | 7 ± 1 |
| C=CCB/N=C\C | 8 ± 1 |
| C=CCBN=CC | 8 ± 1 |
| C/[C-]=N/[B+]CCC | 50 ± 2 |